Calculated reaction path (gas phase, electronic energies; machine-learned potential, ±0.6 kcal/mol)

C=NOC(O)O[SiH3] → C=[NH+][O-].O=CO[SiH3]

14
reactant, positions in Å
C 1.637 0.982 1.653
N 1.361 0.239 0.658
O 0.176 -0.467 0.886
C -0.109 -1.254 -0.267
O 0.932 -2.055 -0.628
O -0.467 -0.432 -1.326
Si -1.572 0.785 -1.162
H 1.006 1.031 2.532
H 2.543 1.564 1.578
H -0.934 -1.885 0.052
H 1.647 -1.472 -0.904
H -2.748 0.289 -0.421
H -1.008 1.945 -0.452
H -1.942 1.163 -2.532

14
transition state, 20.9 kcal/mol above the reactant
C 2.087 0.721 1.700
N 1.450 -0.018 0.878
O 0.144 -0.030 0.792
C -0.083 -1.113 -0.575
O 1.089 -1.544 -0.816
O -0.643 -0.295 -1.509
Si -1.992 0.625 -1.239
H 1.556 1.385 2.367
H 3.161 0.644 1.693
H -0.809 -1.768 -0.092
H 1.716 -0.823 0.012
H -2.880 -0.070 -0.288
H -1.632 1.947 -0.706
H -2.645 0.773 -2.547

14
product, 6.6 kcal/mol relative to the reactant
C 1.998 0.883 1.848
N 1.218 0.174 1.096
O -0.055 0.169 1.098
C -0.088 -1.419 -0.968
O 1.067 -1.754 -0.932
O -0.518 -0.403 -1.719
Si -1.843 0.532 -1.316
H 1.554 1.555 2.562
H 3.058 0.756 1.719
H -0.878 -1.946 -0.423
H 1.651 -0.467 0.416
H -2.645 -0.175 -0.306
H -1.389 1.842 -0.841
H -2.610 0.685 -2.563

Bond lengths, start to saddle to product (Å; atoms in order): O3–C4 1.42, 1.76, 2.61; O5–H11 0.96, 1.26, 1.95; N2–H11 2.33, 1.21, 1.03


C=C[C@@]1(C)SCC[C@H]1C → C=CCCS/C(C)=C\C

23
reactant, positions in Å
C -0.449 2.070 -1.880
C 0.456 1.461 -1.117
C 0.224 0.693 0.156
C 1.067 1.350 1.253
S -1.545 0.696 0.659
C -1.587 -1.069 1.101
C -0.134 -1.525 1.146
C 0.591 -0.805 0.010
C 0.196 -1.387 -1.342
H -1.502 2.040 -1.641
H -0.146 2.610 -2.766
H 1.504 1.525 -1.399
H 2.115 1.389 0.949
H 0.723 2.366 1.434
H 0.995 0.798 2.189
H -2.086 -1.180 2.060
H -2.155 -1.614 0.349
H -0.058 -2.608 1.039
H 0.303 -1.255 2.106
H 1.673 -0.901 0.138
H 0.382 -2.462 -1.356
H 0.763 -0.933 -2.152
H -0.859 -1.216 -1.550

23
transition state, 56.0 kcal/mol above the reactant
C -0.548 1.148 -1.994
C 0.298 1.585 -0.963
C 0.177 1.110 0.337
C 1.201 1.519 1.367
S -1.476 0.862 0.994
C -1.570 -0.950 1.041
C -0.158 -1.495 1.130
C 0.664 -1.006 -0.035
C 0.289 -1.348 -1.345
H -1.598 1.013 -1.758
H -0.343 1.485 -3.001
H 1.269 1.988 -1.238
H 2.156 1.741 0.888
H 0.871 2.406 1.908
H 1.359 0.734 2.105
H -2.169 -1.224 1.908
H -2.075 -1.312 0.146
H -0.188 -2.587 1.132
H 0.288 -1.179 2.072
H 1.712 -0.818 0.156
H -0.576 -1.988 -1.478
H 1.073 -1.494 -2.078
H -0.185 -0.148 -1.904

23
product, 18.9 kcal/mol relative to the reactant
C -1.086 1.325 -1.918
C 0.108 1.641 -1.080
C 0.205 1.551 0.252
C 1.429 1.985 1.002
S -1.120 0.986 1.295
C -1.494 -0.689 0.707
C -0.491 -1.771 1.101
C 0.812 -1.680 0.370
C 1.219 -2.569 -0.535
H -1.998 1.338 -1.323
H -1.185 2.055 -2.721
H 0.995 1.982 -1.605
H 2.169 2.405 0.321
H 1.174 2.743 1.743
H 1.875 1.151 1.544
H -2.460 -0.899 1.169
H -1.641 -0.676 -0.372
H -0.945 -2.742 0.889
H -0.323 -1.714 2.179
H 1.440 -0.826 0.589
H 0.616 -3.435 -0.780
H 2.162 -2.459 -1.050
H -0.993 0.343 -2.387

Changing bonds at start, saddle and product (Å; atoms numbered as listed): C3–C8 1.55, 2.20, 3.29; C9–H23 1.09, 1.40, 4.10; C1–H23 3.33, 1.35, 1.09